Calculated barriers (gas phase, no zero-point energy; machine-learned potential)

# CC(C)CC(N)=S
- CC(C)CC(=N)S: barrier 1.65 ± 0.02 eV  ([1,3] hydrogen shift)
- CC(C)/C=C(\N)S: barrier 2.58 ± 0.02 eV  ([1,3] hydrogen shift)
- C=C(N)S.C=CC: barrier 2.67 ± 0.02 eV  (loss of propene)
- CC(C)/C=C(/[NH3+])[S-]: barrier 3.23 ± 0.02 eV  ([1,3] hydrogen shift)
- CC(C)/C=C(\[NH3+])[S-]: barrier 3.46 ± 0.02 eV  ([1,3] hydrogen shift)
- C=C(N)SC(C)C: barrier 3.66 ± 0.09 eV  ([1,3] shift of a group)
- C[C@@H]1C[C@](N)(S)C1: barrier 3.67 ± 0.02 eV
- CC(C)C.N=C=S: barrier 3.89 ± 0.02 eV
- CC1CC(=S)C1.N: barrier 4.09 ± 0.02 eV  (loss of ammonia)